Computed reactions and their energies (electronic energies, gas phase; reactants and products apart; closed-shell steps only; ±0.6 kcal/mol)

Reactions of C=C=C(CCCC)N(C)N
1. C=CCC.CC#CN(C)N; energy change 28.1 kcal/mol
2. CCCCC1=C(C)NN1C; energy change -9.5 kcal/mol

* * *

Reactions of C[Si@H](O)[C@]1(C)CC=N1
1. C=C/N=C(/C)[SiH](C)O; energy change -2.9 kcal/mol  (ring opening)
2. C#N.C=C(C)[SiH](C)O; energy change 1.4 kcal/mol  (retro-[2+2] cycloaddition)
3. C[C@@]12CCN1[Si@@]2(C)O; energy change 5.7 kcal/mol
4. C.CC1([SiH]=O)CC=N1; energy change 44.0 kcal/mol  (loss of methane)
5. C[SiH]1OC=NC1(C)C; energy change -18.7 kcal/mol

* * *

Reactions of C=C(Br)SC(C)CC
1. C/C=C\C.CC(=S)Br; energy change 17.6 kcal/mol
2. C=CCC.CC(=S)Br; energy change 19.0 kcal/mol
3. Br.C#CSC(C)CC; energy change 31.8 kcal/mol  (loss of hydrogen bromide)
4. C/C=C/C.C=C(S)Br; energy change 25.0 kcal/mol
5. C=C(S)Br.C=CCC; energy change 27.5 kcal/mol
6. CCC(C)CC(=S)Br; energy change -5.8 kcal/mol  ([1,3] shift of a group)
7. C=C(Br)SCCCC; energy change 1.2 kcal/mol

* * *

Reactions of NOC1CCC(N)=C1S
1. N=O.NC1CCC=C1S; energy change 34.1 kcal/mol
2. NC1=CCC=C1S.NO; energy change 18.0 kcal/mol
3. N=C1CC[C@H](ON)[C@H]1S; energy change 4.8 kcal/mol

* * *

Reactions of CC#CC(F)(F)Cl
1. CC(Cl)=C=C(F)F; energy change 5.8 kcal/mol  ([1,3] shift of a group)
2. C=C=C=C(F)F.Cl; energy change 31.0 kcal/mol  (loss of hydrogen chloride)
3. CC1=C(Cl)C1(F)F; energy change 9.9 kcal/mol
4. CC(F)=C=C(F)Cl; energy change 8.2 kcal/mol  ([1,3] shift of a group)
5. C=C=C=C(F)Cl.F; energy change 28.8 kcal/mol  (loss of hydrogen fluoride)

* * *

Reactions of CC1(C)CS/C(=C/Cl)O1
1. C=C(C)CSC(=O)CCl; energy change -0.8 kcal/mol

* * *

Reactions of C/C(Cl)=C/[SiH3].C/N=N/C1=CC1
1. C=C(Cl)C([SiH3])C1(/N=N/C)CC1; energy change -52.5 kcal/mol  (addition)
2. C/C(Cl)=C/[SiH2]N(C)N=C1CC1; energy change -59.9 kcal/mol  (addition)
3. C=NN(C1=CC1)[C@H]([SiH3])[C@H](C)Cl; energy change -22.9 kcal/mol  (addition)

* * *

Reactions of C=NOC(=C)ONCC
1. C#N.CCNOC(C)=O; energy change -57.2 kcal/mol  (loss of hydrogen cyanide)
2. C=NOC(C)=O.CC=N; energy change -48.1 kcal/mol